[1,5] hydrogen shift, calculated (gas phase, electronic energies; closed-shell steps only; machine-learned potential, ±0.6 kcal/mol)

barrier, reaction energy in kcal/mol
C=CC1=C(O)O[SiH2]C1 | C/C=C1/C[SiH2]OC1=O | 22.0 | -17.3
CC(C)=C(N)C(O)=C=CCl | C=C(C)/C(N)=C(O)\C=C\Cl | 22.6 | -17.5
C[C@H]1N=CC=C[C@@]1(C)CN | CC1=NC=CCC1(C)CN | 39.8 | -3.5
FC1=NCC2=C1CC2 | FC1=C2CCC2=CN1 | 40.6 | -3.0
C=C=N/C(N)=C\CC | C#C/N=C(/N)CCC | 52.7 | -1.0
CC1=C(C)C(=S)NCC1 | CC1=CCNC(S)=C1C | 79.2 | 18.1